[R]CC(=O)O with acetic acid (addition): calculated barriers against R (gas phase, electronic energies; relative to separate molecules; lowest routes found)

R = hydroxy: CC(=O)O.O=C(O)CO → CC(=O)OC(O)(O)CO

R,barrier / kcal/mol,reaction energy / kcal/mol
trifluoromethoxy,13.4 ± 0.9,-0.2 ± 0.9
oxiranyl,13.6 ± 0.5,0.6 ± 0.4
hydroxy,13.8 ± 0.4,1.8 ± 0.4
chloromethyl,15.6 ± 0.7,1.2 ± 0.7
2-thienyl,15.8 ± 0.9,0.0 ± 0.9
methylthio,16.1 ± 0.7,2.3 ± 0.7
benzyl,17.0 ± 0.6,2.3 ± 0.6
dimethylphosphino,18.7 ± 0.8,3.3 ± 0.8